Computed reactions, easiest found (gas phase, no zero-point energy; reactants and products apart; closed-shell steps only; from a machine-learned potential)

Reactions of C[C@@H](N)[C@@](F)(CN)ON
1. C/C(N)=C(/CN)ON.F; ΔE +81 ± 3 kJ/mol; Ea = 217 ± 3 kJ/mol

Reactions of CS[C@@]1(C)C[C@H]1N
1. CSC(C)(C)C=N; ΔE -56 ± 2 kJ/mol; Ea = 262 ± 2 kJ/mol
2. CS/C(C)=C\CN; ΔE -23 ± 2 kJ/mol; Ea = 263 ± 2 kJ/mol
3. C=C(CCN)SC; ΔE -28 ± 2 kJ/mol; Ea = 265 ± 2 kJ/mol
4. C[SH+][C-](C)CC=N; ΔE +213 ± 2 kJ/mol; Ea = 283 ± 2 kJ/mol
5. CS[C@@]1(C)[CH-][C@H]1[NH3+]; ΔE +260 ± 2 kJ/mol; Ea = 288 ± 2 kJ/mol

Reactions of CN1CC(S)OC1=C=O
1. CN(CC=S)C(=O)C=O; ΔE -132 ± 3 kJ/mol; Ea = 52 ± 3 kJ/mol
2. C=[N+]1CC(S)O/C1=C\[O-]; ΔE +21 ± 3 kJ/mol; Ea = 127 ± 3 kJ/mol
3. CN(CC=S)C(O)=C=O; ΔE +25 ± 3 kJ/mol; Ea = 169 ± 3 kJ/mol
4. CN(C)c1oc[s+]c1[O-]; ΔE -34 ± 3 kJ/mol; Ea = 345 ± 3 kJ/mol

Reactions of OC1=C(F)CO1.S=CC1CN1
1. O=C1OC[C@@]1(F)[C@H](S)[C@H]1CN1; ΔE -256 ± 3 kJ/mol; Ea = 18 ± 3 kJ/mol

Reactions of BC(C)N/C(C#C)=C(\C)O
1. C=C1[BH2-]C(C)[NH+]=C1C(C)=O; ΔE -138 ± 3 kJ/mol; Ea = 109 ± 9 kJ/mol
2. C/C(O)=C1/C=CBC(C)N1; ΔE -190 ± 3 kJ/mol; Ea = 145 ± 3 kJ/mol
3. BC(C)N1C(=C)/C1=C(/C)O; ΔE +91 ± 3 kJ/mol; Ea = 361 ± 9 kJ/mol

Reactions of CC1(N)C=NCC1
1. CC1=CN=CC1.N; ΔE +48 ± 2 kJ/mol; Ea = 247 ± 2 kJ/mol
2. CC1=CCN=C1.N; ΔE +40 ± 2 kJ/mol; Ea = 304 ± 2 kJ/mol
3. C.NC1=CN=CC1; ΔE +65 ± 2 kJ/mol; Ea = 304 ± 2 kJ/mol
4. C=C1C=NCC1.N; ΔE +60 ± 2 kJ/mol; Ea = 306 ± 2 kJ/mol
5. [C-]#[N+]CCC(C)N; ΔE +70 ± 2 kJ/mol; Ea = 322 ± 2 kJ/mol
6. C/C(N)=C/N1CC1; ΔE +127 ± 2 kJ/mol; Ea = 357 ± 9 kJ/mol
7. C=NCCC(C)=N; ΔE +61 ± 2 kJ/mol; Ea = 415 ± 2 kJ/mol